Computed activation energies (gas phase, electronic energies; closed-shell steps only)

Reactant: C[C@H]1[C@@H](C)C(O)=NO[C@H]1S
Product: C[C@@H]1[C@H]2ON[C@](O)(S2)[C@@H]1C
Barrier: 37.4 ± 0.7 kcal/mol

Reactant: C[C@H]1[C@@H](C)C(O)=NO[C@H]1S
Product: C[C@H]1[C@@H](C)C(=O)NO[C@H]1S
Barrier: 39.9 ± 0.7 kcal/mol

Reactant: C[C@H]1[C@@H](C)C(O)=NO[C@H]1S
Product: C[C@H]([C@H](C)C=S)[C@H](O)N=O
Barrier: 55.7 ± 0.7 kcal/mol

Reactant: C[C@H]1[C@@H](C)C(O)=NO[C@H]1S
Product: C[C@@H](/C(O)=N\S)[C@H](C)C=O
Barrier: 58.5 ± 2.1 kcal/mol

Reactant: C[C@H]1[C@@H](C)C(O)=NO[C@H]1S
Product: C/C=C(/O)N=O.C/C=C\S
Barrier: 68.1 ± 0.7 kcal/mol

Reactant: C[C@H]1[C@@H](C)C(O)=NO[C@H]1S
Product: C/C(=C/S)[C@@H](C)[C@@H](O)N=O
Barrier: 90.9 ± 0.7 kcal/mol

Reactant: C[C@H]1[C@@H](C)C(O)=NO[C@H]1S
Product: CC[C@H](C)[C@H](S)ON=C=O
Barrier: 96.3 ± 0.7 kcal/mol

Reactant: CCC#C[C@H](O)[C@H](C)N=C=N
Product: C/C=N\C(=N)C(=C=CO)CC
Barrier: 39.7 ± 0.8 kcal/mol

Reactant: CCC#C[C@H](O)[C@H](C)N=C=N
Product: CCC#C[C@@H]1OC(=N)N[C@H]1C
Barrier: 61.4 ± 0.8 kcal/mol

Reactant: CCC#C[C@H](O)[C@H](C)N=C=N
Product: C=CC(O)C#CCC.N=C=N
Barrier: 77.0 ± 0.8 kcal/mol

Reactant: CCC#C[C@H](O)[C@H](C)N=C=N
Product: C#CCC.CC(C=O)N=C=N
Barrier: 85.9 ± 0.8 kcal/mol

Reactant: CCC(N)(CN)/C(=C/O)CF
Product: C=C(C=O)C(N)(CC)CN.F
Barrier: 25.5 ± 0.8 kcal/mol

Reactant: CCC(N)(CN)/C(=C/O)CF
Product: CCC(=N)CN.O/C=C\CF
Barrier: 91.8 ± 0.8 kcal/mol

Reactant: CC1SCC1=O
Product: C=C=O.CC=S
Barrier: 53.5 ± 0.4 kcal/mol

Reactant: CC1SCC1=O
Product: C=CC(=O)CS
Barrier: 62.8 ± 2.0 kcal/mol

Reactant: CC1SCC1=O
Product: CCC(=O)C=S
Barrier: 72.8 ± 0.5 kcal/mol

Reactant: CC1SCC1=O
Product: CC1SC=C1O
Barrier: 79.8 ± 0.4 kcal/mol

Reactant: CC1SCC1=O
Product: CC1=C(O)CS1
Barrier: 82.5 ± 0.4 kcal/mol

Reactant: CC1SCC1=O
Product: O=C1CCSC1
Barrier: 85.6 ± 0.5 kcal/mol

Reactant: C[Si@H]1C=NC[C@@]1(N)CN
Product: C=NC[C@@]1(N)CN[Si@@H]1C
Barrier: 59.7 ± 0.6 kcal/mol

Reactant: C[Si@H]1C=NC[C@@]1(N)CN
Product: C[SiH]1C=NC=C1CN.N
Barrier: 62.5 ± 0.7 kcal/mol

Reactant: C[Si@H]1C=NC[C@@]1(N)CN
Product: C[Si@H]1C=NC[C@@]1([NH3+])[CH-]N
Barrier: 70.5 ± 0.6 kcal/mol

Reactant: C[Si@H]1C=NC[C@@]1(N)CN
Product: C[Si@H]1[C@H]2NC[C@]1(CN)N2
Barrier: 76.7 ± 0.6 kcal/mol

Reactant: C[Si@H]1C=NC[C@@]1(N)CN
Product: C.NCC1(N)C=NC=[SiH]1
Barrier: 86.5 ± 0.7 kcal/mol

Reactant: C=C(F)SC(=O)Br
Product: O=C(Br)CC(F)=S
Barrier: 46.4 ± 0.5 kcal/mol

Reactant: C=C(F)SC(=O)Br
Product: C=C(F)C(=O)SBr
Barrier: 46.6 ± 0.6 kcal/mol

Reactant: C=C(F)SC(=O)Br
Product: C=C(F)SBr.[C-]#[O+]
Barrier: 56.2 ± 2.1 kcal/mol

Reactant: C=C(F)SC(=O)Br
Product: C=C(F)OC(=S)Br
Barrier: 59.4 ± 0.5 kcal/mol

Reactant: C=C(F)SC(=O)Br
Product: C=C(F)Br.O=C=S
Barrier: 61.2 ± 0.5 kcal/mol

Reactant: C=C(F)SC(=O)Br
Product: C=C=S.O=C(F)Br
Barrier: 66.0 ± 0.5 kcal/mol

Reactant: CN(C)C1CN=C=CO1
Product: C=CN(C)C.N#CC=O
Barrier: 10.7 ± 0.6 kcal/mol

Reactant: CCCN(C#CF)OC[SiH3]
Product: CCCN=C=CF.O=C[SiH3]
Barrier: 19.3 ± 0.7 kcal/mol

Reactant: CCCN(C#CF)OC[SiH3]
Product: C=O.CCCN=C=C(F)[SiH3]
Barrier: 25.4 ± 0.7 kcal/mol

Reactant: CCCN(C#CF)OC[SiH3]
Product: CCCN=C=C(F)OC[SiH3]
Barrier: 45.0 ± 0.7 kcal/mol

Reactant: C=C=C(N)SNC
Product: C=CC(N)=S.C=N
Barrier: 35.0 ± 0.5 kcal/mol

Reactant: C=C=C(N)SNC
Product: C/N=S1C(C)=C/1N
Barrier: 41.5 ± 0.5 kcal/mol

Reactant: C=C(NN)OP(O)C[SiH2]S
Product: CC(=O)NN.O=PC[SiH2]S
Barrier: 16.4 ± 0.7 kcal/mol

Reactant: C=C(NN)OP(O)C[SiH2]S
Product: C/C(=N/N)OP(O)C[SiH2]S
Barrier: 50.8 ± 0.7 kcal/mol

Reactant: C=C(NN)OP(O)C[SiH2]S
Product: C=C([N-]N)[OH+]P(O)C[SiH2]S
Barrier: 65.5 ± 0.7 kcal/mol

Reactant: C=C(NN)OP(O)C[SiH2]S
Product: NNC1CS[SiH2]CP(O)O1
Barrier: 68.6 ± 0.7 kcal/mol

Reactant: C=C(NN)OP(O)C[SiH2]S
Product: CC1(OP(O)C[SiH2]S)NN1
Barrier: 71.1 ± 0.8 kcal/mol

Reactant: NNC1=CCC(Cl)C1=C=S
Product: Cl.NNC1=CC=CC1=C=S
Barrier: 44.0 ± 0.8 kcal/mol

Reactant: NNC1=CCC(Cl)C1=C=S
Product: N/N=C1/CCC(Cl)C1=C=S
Barrier: 63.8 ± 0.7 kcal/mol

Reactant: NNC1=CCC(Cl)C1=C=S
Product: C=C/C(NN)=C1/C(=S)C1Cl
Barrier: 65.0 ± 2.1 kcal/mol

Reactant: NNC1=CCC(Cl)C1=C=S
Product: NNC1=C(C=S)C(Cl)C=C1
Barrier: 71.3 ± 0.7 kcal/mol

Reactant: NNC1=CCC(Cl)C1=C=S
Product: NN1C2=CCC(Cl)C2=C1S
Barrier: 77.7 ± 0.7 kcal/mol

Reactant: NNC1=CCC(Cl)C1=C=S
Product: N[N-]C1=CC[C@H](Cl)[C@H]1C#[S+]
Barrier: 77.9 ± 0.7 kcal/mol

Reactant: C=C1C=C([S-])C1=[NH2+]
Product: C=C([C]N)C=C=S
Barrier: 32.0 ± 0.5 kcal/mol

Reactant: C=C1C=C([S-])C1=[NH2+]
Product: CC1=CC(=S)C1=N
Barrier: 43.1 ± 0.5 kcal/mol